Substituent effects on [R]C1(C)C[OH+]1 (ring opening), calculated (gas phase, no zero-point energy; lowest routes found; machine-learned potential, ±0.5 kcal/mol)

R = cyclopropyl: CC1(C2CC2)C[OH+]1 → C[C+](CO)C1CC1

R,barrier / kcal/mol,reaction energy / kcal/mol
dimethylphosphino,0.5,-21.6
cyclopropyl,0.9,-16.6
cyclobutyl,1.4,-8.5
allyl,10.8,-1.5
fluoromethyl,14.8,3.7
chloromethyl,15.5,4.7
cyanomethyl,16.8,4.8
dihydroxyboryl,18.2,8.6
difluoromethyl,19.6,10.2
trifluoromethyl,19.7,10.5